Calculated reactions, lowest barriers found (gas phase, electronic energies; products apart; closed-shell steps only; machine-learned potential)

**NCC[C@@]1(O)C[C@H]1N**
1. CC(O)(C=N)CCN; energy change -0.61 ± 0.02 eV, Ea = 2.93 ± 0.09 eV
2. C=C[C@@]1(O)C[C@H]1N.N; energy change 0.75 ± 0.02 eV, Ea = 3.06 ± 0.03 eV  (loss of ammonia)
3. NCCC(=O)CCN; energy change -0.75 ± 0.02 eV, Ea = 3.12 ± 0.02 eV
4. N/C=C/C(O)CCN; energy change -0.27 ± 0.02 eV, Ea = 3.18 ± 0.02 eV
5. NCC[C@@]1(O)[CH-][C@H]1[NH3+]; energy change 2.97 ± 0.02 eV, Ea = 3.19 ± 0.02 eV  ([1,3] hydrogen shift)
6. NC/C=C1/CC1N.O; energy change 1.17 ± 0.02 eV, Ea = 3.56 ± 0.02 eV  (loss of water)
7. NCCC1=CC1N.O; energy change 1.67 ± 0.02 eV, Ea = 3.69 ± 0.02 eV  (loss of water)
8. NCCC1=C(N)C1.O; energy change 1.54 ± 0.02 eV, Ea = 3.85 ± 0.02 eV  (loss of water)